Calculated reactions and barriers (gas phase, no zero-point energy; relative to the pair in contact; products in contact; from a machine-learned potential, ±0.02 eV)

C=C(C)[CH2:1][F:2].C[C:3]#[O+:4]>>C=C(C)[CH2:1]/[O+:4]=[C:3](/C)[F:2]
broken C1–F2; formed C1–O4, F2–C3
barrier 0.38 eV   energy change -0.39 eV


CC[CH2:1][F:2].C[C:3]#[O+:4]>>CC[CH2:1]/[O+:4]=[C:3](/C)[F:2]
broken C1–F2; formed C1–O4, F2–C3
barrier 0.72 eV   energy change -0.41 eV

C[C:4]#[O+:5].C[CH2:3][CH2:1][F:2]>>C[CH:3]([CH3:1])/[O+:5]=[C:4](/C)[F:2]
broken C1–F2, C3–H6; formed C1–H6, F2–C4, C3–O5
barrier 0.75 eV   energy change -0.65 eV


Nc1ccc(CF)c[cH:1]1.[O+]#C[CH3:2]>>O=C=[CH2:2].[NH2+]=C1C=CC(CF)=C[CH2:1]1
broken C2–H3; formed C1–H3
barrier 1.01 eV   energy change +0.64 eV